Computed reactions and their energies (gas phase, electronic energies; reactants and products apart; machine-learned potential, ±0.6 kcal/mol)

{
 "reactant": "C=NCONC#N",
 "reactions_kcal_mol": [
  {
   "product": "C=NC=O.N=C=N",
   "reaction_energy": -35
  },
  {
   "product": "C1=NCNCON=1",
   "reaction_energy": 10
  },
  {
   "product": "C=NCON1C=N1",
   "reaction_energy": 43
  }
 ]
}
{
 "reactant": "C=C1C(=O)C1Br.NOC=C=O",
 "reactions_kcal_mol": [
  {
   "product": "NO[C@@H]1C[C@]2(C1=O)C(=O)[C@@H]2Br",
   "reaction_energy": -47,
   "type": "[2+2] cycloaddition"
  }
 ]
}
{
 "reactant": "NC(=O)C1=CS1.O[C@@H](Cl)[C@H]1BC1",
 "reactions_kcal_mol": [
  {
   "product": "NC(=O)/C(=C/S)O[C@@H](Cl)[C@H]1BC1",
   "reaction_energy": -50
  }
 ]
}
{
 "reactant": "C=C=C(C)C(Cl)(CC)CF",
 "reactions_kcal_mol": [
  {
   "product": "C=C=C(C)/C(=C/F)CC.Cl",
   "reaction_energy": 18,
   "type": "loss of hydrogen chloride"
  },
  {
   "product": "C=C=C(C)/C(=C/C)CF.Cl",
   "reaction_energy": 17,
   "type": "loss of hydrogen chloride"
  },
  {
   "product": "CC#CC.CC/C(Cl)=C/F",
   "reaction_energy": 23
  },
  {
   "product": "C=C(CC)/C(C)=C(/Cl)CF",
   "reaction_energy": -10,
   "type": "[1,3] shift of a group"
  }
 ]
}
{
 "reactant": "CB1CCC(C)C1(C)C",
 "reactions_kcal_mol": [
  {
   "product": "C=CC(C)C(C)(C)BC",
   "reaction_energy": 28
  },
  {
   "product": "C=BC(C)(C)C(C)CC",
   "reaction_energy": 40
  },
  {
   "product": "C=BCCC(C)C(C)C",
   "reaction_energy": 39
  },
  {
   "product": "C=C(C)C(C)(C)B(C)C",
   "reaction_energy": 13
  }
 ]
}
{
 "reactant": "C=CN(O)C(CF)SC",
 "reactions_kcal_mol": [
  {
   "product": "C/C=N\\O.CS/C=C/F",
   "reaction_energy": 7
  },
  {
   "product": "C=C/N=C(/CF)SC.O",
   "reaction_energy": -26,
   "type": "loss of water"
  },
  {
   "product": "C=C/N=C(\\CF)SC.O",
   "reaction_energy": -29,
   "type": "loss of water"
  },
  {
   "product": "C=C=NC(CF)SC.O",
   "reaction_energy": -18,
   "type": "loss of water"
  },
  {
   "product": "CS[C@@H](CF)N1O[C@H]1C",
   "reaction_energy": 2
  }
 ]
}